Calculated reaction energies (electronic energies, gas phase; relative to separate molecules)

Start: C#Cc1ccns1.CC1=C(C=O)N1
1. CC1(C=C=C2C=CN=[S+]2)N/C1=C/[O-]; reaction energy -7.9 ± 2.2 kcal/mol
2. C=C(c1ccns1)C1(C=O)N=C1C; reaction energy -74.1 ± 0.9 kcal/mol
3. C=C(c1ccns1)C1(C)N=C1C=O; reaction energy -66.2 ± 0.9 kcal/mol
4. CC1(C=C=C2C=CN=[S+]2)N/C1=C\[O-]; reaction energy -7.0 ± 2.2 kcal/mol